Calculated reaction path (electronic energies, gas phase; machine-learned potential, ±3 kJ/mol)

C=NC1(OC(=O)F)CO1 → O=C(F)OC/N=C1\CO1 ([3,3] sigmatropic shift)

Start (Å)
C 1.8 0.6 0.0
N 1.2 -0.0 -0.8
C -0.0 -0.6 -0.4
O -1.1 -0.0 -1.1
C -1.5 1.1 -0.6
O -1.1 1.7 0.4
F -2.5 1.6 -1.3
C -0.3 -1.3 0.8
O -0.1 -2.0 -0.4
H 2.8 1.1 -0.3
H 1.5 0.8 1.1
H -1.3 -1.4 1.2
H 0.5 -1.5 1.5

Saddle point (Å), 125 kJ/mol above the start
C 1.3 1.0 0.1
N 1.2 -0.1 -0.6
C 0.3 -0.9 -0.2
O -1.3 0.0 -0.5
C -1.2 1.3 -0.7
O -0.3 2.0 -0.4
F -2.2 1.9 -1.3
C -0.1 -1.8 0.8
O 0.0 -2.1 -0.7
H 2.0 1.8 -0.1
H 0.9 1.0 1.2
H -1.2 -1.8 1.1
H 0.6 -2.3 1.4

Product (Å), -1 kJ/mol from the start
C 0.9 1.1 0.0
N 1.1 -0.0 -0.8
C 0.7 -1.1 -0.3
O -1.8 0.6 0.1
C -1.4 1.5 -0.4
O -0.1 2.0 -0.5
F -2.2 2.4 -1.1
C 0.1 -2.0 0.6
O 0.7 -2.4 -0.7
H 1.8 1.7 0.1
H 0.5 0.8 1.0
H -0.9 -2.1 0.7
H 0.7 -2.4 1.4

Changing bonds at start, saddle and product (Å; atoms numbered as listed): C3–O4 1.42, 1.88, 3.03; C1–O6 3.11, 1.91, 1.44


C[C@@H]1N=C2CON[C@H]21 → C=O.[C-]#[N+]C(C)C=N (loss of formaldehyde)

Start (Å)
C 2.3 -0.3 0.6
C 1.1 0.2 -0.2
N 0.3 1.3 0.5
C -0.7 0.4 0.5
C -2.2 0.5 0.3
O -2.3 -0.4 -0.8
N -1.0 -0.7 -1.4
C -0.1 -0.7 -0.3
H 2.8 -1.1 0.1
H 3.0 0.5 0.8
H 2.0 -0.7 1.6
H 1.4 0.6 -1.2
H -2.8 0.2 1.1
H -2.5 1.5 -0.1
H -0.8 0.1 -2.0
H -0.1 -1.7 0.2

Saddle point (Å), 125 kJ/mol above the start
C 2.2 -0.3 0.7
C 1.1 0.1 -0.2
N 0.3 1.3 0.3
C -0.8 0.6 0.4
C -2.3 0.7 0.2
O -2.5 0.5 -1.1
N -0.8 -1.2 -1.3
C -0.0 -1.0 -0.3
H 2.8 -1.1 0.2
H 2.9 0.6 0.8
H 1.9 -0.6 1.6
H 1.4 0.4 -1.2
H -2.8 -0.0 0.9
H -2.4 1.7 0.5
H -0.7 -0.5 -2.1
H 0.0 -1.7 0.4

Product (Å), -124 kJ/mol from the start
C 2.4 -0.2 0.4
C 1.0 -0.2 -0.3
N 0.1 0.5 0.6
C -0.6 1.0 1.3
C -3.4 1.8 0.3
O -3.4 1.7 -0.9
N 0.5 -2.3 -1.5
C 0.5 -1.7 -0.4
H 3.1 -0.8 -0.3
H 2.7 0.8 0.5
H 2.4 -0.8 1.3
H 1.0 0.2 -1.2
H -3.7 0.9 0.9
H -3.2 2.7 0.8
H 0.8 -1.8 -2.3
H 0.2 -2.1 0.5

Changing bonds at start, saddle and product (Å; atoms numbered as listed): C4–C5 1.49, 1.56, 3.06; C4–C8 1.49, 1.91, 3.39; O6–N7 1.47, 2.32, 5.61